Easiest reactions found, calculated (electronic energies, gas phase; reactants and products apart; from a machine-learned potential)

{"reactant": "CP1SC1N.O=c1ncoo1", "reactions_kj_mol": [{"product": "CP1SC1NC(=O)/N=C\\OO", "barrier": 102, "reaction_energy": -29, "error": 3}, {"product": "CP1S[C@H]1N[C@H]1N=C(O)OO1", "barrier": 258, "reaction_energy": -4, "error": 3, "type": "addition"}]}

{"reactant": "CCCBC(O)C=O", "reactions_kj_mol": [{"product": "CCCBO/C=C/O", "barrier": 54, "reaction_energy": -82, "error": 2, "type": "[1,3] shift of a group"}, {"product": "CCCB[C@H]1O[C@H]1O", "barrier": 273, "reaction_energy": 73, "error": 2}]}

{"reactant": "CC1=C=NC(Cl)=C(N)C1O", "reactions_kj_mol": [{"product": "CC#C/N=C(Cl)\\C(N)=C\\O", "barrier": 96, "reaction_energy": -38, "error": 3, "type": "ring opening"}, {"product": "CC#C/N=C(Cl)\\C(N)=C/O", "barrier": 139, "reaction_energy": -13, "error": 3, "type": "ring opening"}, {"product": "[C-]#[N+]/C(Cl)=C(N)\\C(O)=C\\C", "barrier": 173, "reaction_energy": -84, "error": 3}, {"product": "C/C(C#N)=C\\O.NC#CCl", "barrier": 198, "reaction_energy": 33, "error": 3, "type": "retro-[4+2] cycloaddition"}, {"product": "CC1=C=N[C@H](Cl)[C@@]2(N)O[C@@H]12", "barrier": 253, "reaction_energy": 54, "error": 3}, {"product": "C=C1[C]N=C(Cl)[C@H](N)[C@@H]1O", "barrier": 285, "reaction_energy": 78, "error": 3, "type": "[1,6] hydrogen shift"}]}

{"reactant": "C#C/C=C/OC.C=CC(O)SC", "reactions_kj_mol": [{"product": "CO/C=C/C=C/C/C=C(/O)SC", "barrier": 154, "reaction_energy": -161, "error": 4, "type": "addition"}]}

{"reactant": "CCC(Br)CO.O=C1C=C1CS", "reactions_kj_mol": [{"product": "CC[C@H](Br)CO[C@H](C=C=O)CS", "barrier": 146, "reaction_energy": -146, "error": 4}, {"product": "CC[C@H](Br)CO[C@@H]1C(O)=C1CS", "barrier": 179, "reaction_energy": 1, "error": 4, "type": "addition"}]}

{"reactant": "CC(C)(Cl)/C(F)=C/O", "reactions_kj_mol": [{"product": "CC(C)=C(F)C(O)Cl", "barrier": 170, "reaction_energy": 2, "error": 2, "type": "[1,3] shift of a group"}, {"product": "CC(C)(Cl)C=C=O.F", "barrier": 276, "reaction_energy": 15, "error": 2, "type": "loss of hydrogen fluoride"}, {"product": "C[C@]1(Cl)C[C@@]1(F)CO", "barrier": 351, "reaction_energy": 53, "error": 9}]}